Substituent effects on [R]c1ccc[nH]1 with hydrogen cyanide ([4+2] cycloaddition), computed (gas phase, no zero-point energy; relative to separate molecules; lowest routes found; ±3 kJ/mol)

R = 2-hydroxyethyl: C#N.OCCc1ccc[nH]1 → OCC[C@]12C=C[C@H](C=N1)N2

| R | barrier (kJ/mol) | reaction energy (kJ/mol) |
|---|---|---|
| isopropenyl | 150 | +103 |
| 2-hydroxyethyl | 132 | +80 |
| acetyl | 167 | +128 |
| mercapto | 155 | +98 |
| dimethylphosphino | 152 | +104 |
| ethynyl | 164 | +116 |
| fluoro | 137 | +58 |
| carboxy | 173 | +127 |
| silyl | 156 | +116 |
| trifluoromethyl | 158 | +94 |